Calculated reaction energies (electronic energies, gas phase; products apart; from a machine-learned potential, ±0.02 eV)

reaction, reaction energy (eV)
C[C@@H]1C(=S)O[C@@H]2C=C12 >> CC=C1C=C1.O=C=S  -0.46
C[C@@H]1C(=S)O[C@@H]2C=C12 >> CC1=C(S)OC2C=C12  +0.53
C=C=C=C(CC)C(=C)CC >> C=C=C1CC(CC)=C1CC  -0.01
C=C=C=C(CC)C(=C)CC >> CCC1=C(CC)CCC#C1  +0.74